Loss of ethane, calculated barrier and reaction energy (gas phase, electronic energies; products apart; closed-shell steps only)

barrier, reaction energy in kJ/mol
- CC=C=C[SiH](S)CC → CC.CC=C=C[SiH]=S: 223 ± 2, 89 ± 2
- CCC(O)(S)PC → CC.CPC(O)=S: 305 ± 2, 28 ± 2
- CCC(=O)[C@@H](C)[C@@](C)(N)O → CC.C[C@@H]1C(=O)O[C@]1(C)N: 349 ± 3, 60 ± 3
- CCCOC(O)(CC)C(=O)Cl → CC.CCCOC(=O)C(=O)Cl: 371 ± 3, 33 ± 3
- CCC(O)C1CC1 → CC.O=CC1CC1: 377 ± 1, 50 ± 1
- CCC(N)/N=C(/O)OC(C)C → CC.CC(C)O/C(O)=N\C=N: 426 ± 3, 61 ± 3
- C=C(C)[C@@H](F)O[C@@H](N)CC → C=C(C)C(F)OC=N.CC: 450 ± 3, 66 ± 3